Easiest reactions found, calculated (electronic energies, gas phase; products apart; closed-shell steps only; from a machine-learned potential)

{"reactant": "CN(C)C[SiH2]CO", "reactions_kcal_mol": [{"product": "CN(C)C[SiH](C)O", "reaction_energy": -51.5, "barrier": 61.6, "error": 0.5}, {"product": "CN(C)C[SiH]1CO1.[H][H]", "reaction_energy": 21.2, "barrier": 64.1, "error": 0.5, "type": "loss of hydrogen"}, {"product": "CN(C)CC[SiH2]O", "reaction_energy": -43.2, "barrier": 64.9, "error": 2.1}, {"product": "CN(C)[SiH](C)CO", "reaction_energy": -30.8, "barrier": 70.5, "error": 0.5}, {"product": "CN(C)C[SiH2]C=O.[H][H]", "reaction_energy": 30.0, "barrier": 95.6, "error": 0.5, "type": "loss of hydrogen"}]}


{"reactant": "CO[SiH2]CCC(=O)O", "reactions_kcal_mol": [{"product": "CO[Si@@H]1CC[C@@H](O)O1", "reaction_energy": -21.7, "barrier": 44.0, "error": 0.6}, {"product": "CO[SiH]1CCC(=O)O1.[H][H]", "reaction_energy": -10.6, "barrier": 47.6, "error": 0.6, "type": "loss of hydrogen"}, {"product": "CO[SiH](O)CCC=O", "reaction_energy": -24.4, "barrier": 49.4, "error": 0.6}, {"product": "CCC(=O)O[SiH2]OC", "reaction_energy": -25.1, "barrier": 61.0, "error": 0.6}, {"product": "CO[SiH2]CC=C(O)O", "reaction_energy": 22.1, "barrier": 75.8, "error": 0.6, "type": "[1,3] hydrogen shift"}, {"product": "CC[SiH2]OC.O=C=O", "reaction_energy": -3.5, "barrier": 76.6, "error": 0.6, "type": "loss of carbon dioxide"}, {"product": "CO[SiH2]CC=C=O.O", "reaction_energy": 39.1, "barrier": 84.3, "error": 0.6, "type": "loss of water"}]}


{"reactant": "CC/C(Cl)=N\\SC(C)CC", "reactions_kcal_mol": [{"product": "C=CCC.CCC(Cl)N=S", "reaction_energy": 48.4, "barrier": 62.8, "error": 2.1}, {"product": "C=CCC.CC/C(Cl)=N\\S", "reaction_energy": 28.9, "barrier": 72.2, "error": 0.7}]}


{"reactant": "C=C(C)[SiH2]CC(F)(F)F", "reactions_kcal_mol": [{"product": "C=C(C)[SiH2]F.C=C(F)F", "reaction_energy": -1.0, "barrier": 45.8, "error": 0.6}, {"product": "C=C(C)[SiH2]C=C(F)F.F", "reaction_energy": 28.7, "barrier": 69.6, "error": 0.6, "type": "loss of hydrogen fluoride"}, {"product": "C[C@@H]1C[Si@@H]1CC(F)(F)F", "reaction_energy": 10.7, "barrier": 73.9, "error": 2.1}, {"product": "C=CC[SiH2]CC(F)(F)F", "reaction_energy": 0.2, "barrier": 77.1, "error": 0.7}, {"product": "CC1(C)[SiH2]C1C(F)(F)F", "reaction_energy": 17.5, "barrier": 77.9, "error": 2.1}, {"product": "C=C(C)[SiH2]C(F)(F)CF", "reaction_energy": 23.8, "barrier": 100.4, "error": 0.6}]}